Computed reactions and their energies (electronic energies, gas phase; reactants and products apart; closed-shell steps only; machine-learned potential, ±0.6 kcal/mol)

reactant: C1CC(C2CN2)C1.C=CO
product: C1CC(C2CN2)C1.CC=O
reaction energy: -9.3 kcal/mol

* * *

reactant: C1N[C@@H]1[C@H]1CO1.C=CO
product: O=CCC[C@@H](O)[C@@H]1CN1
reaction energy: -48.5 kcal/mol

reactant: C1N[C@@H]1[C@H]1CO1.C=CO
product: OCCN1C[C@H]1[C@H]1CO1
reaction energy: -17.7 kcal/mol

* * *

reactant: C=CCC1CN1.C=CO
product: O=CCCCCC1CN1
reaction energy: -32.0 kcal/mol

reactant: C=CCC1CN1.C=CO
product: C[C@@H](CC=O)C[C@H]1CN1
reaction energy: -32.3 kcal/mol

reactant: C=CCC1CN1.C=CO
product: OCCC/C=C\C1CN1
reaction energy: -20.6 kcal/mol

* * *

reactant: C=CO.C[Si](C)(C)C1CN1
product: C[Si](C)(C)C1CN1CCO
reaction energy: -19.0 kcal/mol

* * *

reactant: C1CN1.C=CO
product: C1CN1.CC=O
reaction energy: -9.3 kcal/mol

reactant: C1CN1.C=CO
product: CC(O)N1CC1
reaction energy: -24.7 kcal/mol

reactant: C1CN1.C=CO
product: OCCN1CC1
reaction energy: -18.4 kcal/mol

reactant: C1CN1.C=CO
product: C=C(O)CCN
reaction energy: -40.4 kcal/mol

* * *

reactant: C1CC1C1CN1.C=CO
product: C[C@@H](O)N1C[C@@H]1C1CC1
reaction energy: -24.7 kcal/mol